Isomers by computed energy, kcal/mol (electronic energies, gas phase; best shapes found; from a machine-learned potential)

isomer,energy
CCC(=O)C(Br)C(=O)CSC,0
CCC(=O)/C(Br)=C(/O)CSC,4 ± 1
CC/C(O)=C(Br)/C(O)=C\SC,17 ± 1
CC/C([O-])=C(\Br)C(O)/C=[S+]/C,63 ± 2

---

isomer,energy
CO/C(C)=C(/Br)C(N)=O,0
CO/C(N)=C(/Br)C(C)=O,6 ± 1
C=C(O)/C(Br)=C(/N)OC,19 ± 1
COC1(N)OC(C)=C1Br,27 ± 1
C[OH+]C(=N)/C(Br)=C(/C)[O-],52 ± 1

---

isomer,energy
C=COCBF,0
FC1BCOC1,36 ± 1
B=COCCF,78 ± 1
FC1=[BH-]C[OH+]C1,81 ± 1
B=C(F)COC,81 ± 1

---

isomer,energy
O=C1CSS[C@H]1[C@@](F)(Br)N=S,0
F/C(Br)=N\SOC1=CSSC1,6 ± 2
F/C(Br)=N\SO/C(C=S)=C/S,18 ± 2
F/C(Br)=N\SOC(C=S)C=S,26 ± 2